Calculated reaction path (electronic energies, gas phase; ±2 kJ/mol)

O=CC1=CC(Br)O1 → O=CC(=O)/C=C/Br (ring opening)

10
reactant, positions in Å
O -0.247 -2.325 1.510
C -0.574 -1.162 1.479
C -0.153 -0.259 0.399
C 0.618 -0.268 -0.698
C 0.286 1.186 -0.825
Br -0.706 1.719 -2.374
O -0.561 1.076 0.356
H -1.204 -0.705 2.257
H 1.223 -0.970 -1.238
H 1.074 1.913 -0.665

10
transition state, 92 kJ/mol above the reactant
O 0.409 -2.516 1.015
C 0.641 -1.358 1.264
C 0.089 -0.242 0.455
C -0.429 -0.212 -0.814
C -0.308 1.200 -0.985
Br -1.673 2.239 -1.720
O 0.141 0.983 0.906
H 1.259 -1.046 2.120
H -0.867 -0.944 -1.467
H 0.647 1.701 -1.037

10
product, -105 kJ/mol relative to the reactant
O 0.165 -2.468 0.516
C 0.660 -1.522 1.074
C 0.450 -0.085 0.615
C -0.411 0.119 -0.564
C -0.601 1.358 -1.018
Br -1.660 1.744 -2.505
O 1.000 0.798 1.242
H 1.311 -1.611 1.958
H -0.858 -0.749 -1.026
H -0.148 2.220 -0.552

Changing bonds at start, saddle and product (Å; atoms numbered as listed): C5–O7 1.46, 1.96, 2.83


CC1(CCl)COC1=N → C=C(C)CCl.N=C=O (retro-[2+2] cycloaddition)

16
reactant, positions in Å
C -0.845 0.789 -1.068
C -0.114 0.042 0.028
C 0.572 0.950 1.027
Cl -0.619 1.926 1.934
C -0.850 -1.144 0.670
O 0.155 -2.067 0.150
C 0.832 -1.051 -0.464
N 1.866 -1.193 -1.161
H -1.633 1.410 -0.648
H -1.287 0.089 -1.777
H -0.154 1.434 -1.614
H 1.129 0.376 1.762
H 1.243 1.646 0.531
H -0.870 -1.160 1.757
H -1.829 -1.368 0.255
H 2.184 -0.297 -1.517

16
transition state, 214 kJ/mol above the reactant
C -0.877 0.770 -1.064
C -0.289 0.079 0.141
C 0.528 0.930 1.062
Cl -0.479 2.182 1.882
C -0.940 -1.029 0.696
O 0.421 -2.347 -0.043
C 0.875 -1.255 -0.457
N 1.863 -0.866 -1.106
H -1.555 1.566 -0.760
H -1.418 0.066 -1.694
H -0.086 1.220 -1.667
H 0.993 0.347 1.852
H 1.297 1.475 0.521
H -0.759 -1.334 1.716
H -1.750 -1.519 0.177
H 1.958 0.094 -1.389

16
product, -43 kJ/mol relative to the reactant
C -0.939 1.209 -1.184
C -0.770 0.535 0.142
C 0.201 1.162 1.092
Cl -0.392 2.761 1.652
C -1.408 -0.589 0.481
O 2.956 -3.480 -0.417
C 2.320 -2.505 -0.420
N 1.792 -1.413 -0.449
H -1.262 2.241 -1.048
H -1.671 0.691 -1.801
H 0.014 1.234 -1.716
H 0.348 0.554 1.978
H 1.160 1.348 0.612
H -1.263 -1.044 1.452
H -2.105 -1.064 -0.196
H 0.802 -1.257 -0.313

Bond lengths, start to saddle to product (Å; atoms in order): C2–C7 1.53, 1.87, 4.37; C5–O6 1.46, 2.03, 5.31